Calculated reactions, lowest barriers found (gas phase, electronic energies; relative to separate molecules; products apart, ions in contact; closed-shell steps only)

O=C1NCC(O)NO1
→ NOC(=O)NCC=O: energy change 5.5 ± 0.6 kcal/mol, Ea = 44.3 ± 0.6 kcal/mol
→ OC1=NCC(O)NO1: energy change 13.1 ± 0.6 kcal/mol, Ea = 49.4 ± 0.6 kcal/mol
→ NCC1NOC(=O)O1: energy change 3.6 ± 0.6 kcal/mol, Ea = 51.0 ± 0.6 kcal/mol
→ O.O=C1NCC=NO1: energy change 8.4 ± 0.6 kcal/mol, Ea = 58.6 ± 0.6 kcal/mol
→ O=C1NCC(NO)O1: energy change -3.2 ± 0.6 kcal/mol, Ea = 61.4 ± 0.6 kcal/mol
→ N=C(O)CNC(=O)O: energy change -46.9 ± 0.6 kcal/mol, Ea = 78.5 ± 0.6 kcal/mol

* * *

O=S(=O)(Cl)CCCl.[CH2-][S+](C)C
→ C[S+](C)C.O=S([O-])(Cl)=CCCl: energy change -11.3 ± 0.8 kcal/mol, Ea = 7.2 ± 0.8 kcal/mol
→ C[S+](C)CCCCl.O=S([O-])Cl: energy change -51.8 ± 0.8 kcal/mol, Ea = 43.7 ± 0.9 kcal/mol

* * *

CO/C(Br)=C\F.OSC1=CC1
→ COC(Br)(CF)OSC1=CC1: energy change -26.6 ± 0.8 kcal/mol, Ea = 38.4 ± 0.8 kcal/mol

* * *

N=C(CCO)OCc1ccncc1
→ N#CCCO.OCc1ccncc1: energy change 12.2 ± 0.9 kcal/mol, Ea = 66.8 ± 0.9 kcal/mol
→ OCCC1=NC2(C=CN=CC2)CO1: energy change 14.6 ± 0.9 kcal/mol, Ea = 87.2 ± 1.0 kcal/mol
→ CCO.N#COCc1ccncc1: energy change 29.5 ± 0.9 kcal/mol, Ea = 109.2 ± 0.9 kcal/mol

* * *

CN(C)F.CP(F)N1CN1
→ CN(C)C1NN1P(C)F.F: energy change -51.9 ± 0.7 kcal/mol, Ea = 73.5 ± 2.1 kcal/mol

* * *

N#CCCOC(=N)C[SiH3]
→ C=C=N.N#CCCO[SiH3]: energy change 16.9 ± 0.6 kcal/mol, Ea = 48.2 ± 0.6 kcal/mol
→ C=C(N[SiH3])OCCC#N: energy change -1.0 ± 0.6 kcal/mol, Ea = 51.5 ± 0.6 kcal/mol
→ C=CC#N.NC(=O)C[SiH3]: energy change 3.9 ± 0.6 kcal/mol, Ea = 55.8 ± 0.6 kcal/mol
→ N#CCCO.N#CC[SiH3]: energy change 10.9 ± 0.6 kcal/mol, Ea = 63.1 ± 0.6 kcal/mol
→ N#CCCO/C(N)=C/[SiH3]: energy change 8.2 ± 0.6 kcal/mol, Ea = 64.6 ± 0.6 kcal/mol
→ N#CCCOC(=[NH2+])C[SiH2-]: energy change 41.7 ± 0.7 kcal/mol, Ea = 66.5 ± 0.6 kcal/mol
→ C=CC#N.N=C(O)C[SiH3]: energy change 15.2 ± 0.6 kcal/mol, Ea = 68.6 ± 0.6 kcal/mol
→ C[SiH3].N#CCCOC#N: energy change 28.8 ± 0.6 kcal/mol, Ea = 106.0 ± 0.6 kcal/mol

* * *

OC(S)c1ccco1
→ O=Cc1ccco1.S: energy change 8.0 ± 0.6 kcal/mol, Ea = 40.8 ± 0.6 kcal/mol
→ O.S=Cc1ccco1: energy change 5.9 ± 0.6 kcal/mol, Ea = 41.2 ± 0.6 kcal/mol
→ O[C@H]1S[C@@]12C=CCO2: energy change 15.2 ± 0.6 kcal/mol, Ea = 51.3 ± 0.6 kcal/mol
→ O[C@H]1S[C@]12CC=CO2: energy change 13.5 ± 0.6 kcal/mol, Ea = 53.0 ± 0.6 kcal/mol
→ OC=S.c1ccoc1: energy change 11.0 ± 0.6 kcal/mol, Ea = 60.5 ± 2.1 kcal/mol
→ O/C(S)=C1\C=CCO1: energy change 13.7 ± 0.6 kcal/mol, Ea = 84.8 ± 0.6 kcal/mol

* * *

C[SiH](F)C1SS1
→ C[SiH](F)C=S=S: energy change 5.2 ± 0.4 kcal/mol, Ea = 32.8 ± 2.0 kcal/mol
→ C[SiH](F)SC=S: energy change -12.0 ± 0.4 kcal/mol, Ea = 44.7 ± 2.1 kcal/mol
→ C[Si](F)(S)C=S: energy change -16.2 ± 0.4 kcal/mol, Ea = 53.7 ± 0.5 kcal/mol
→ C[Si@]1(F)S[C@H]1S: energy change -10.0 ± 0.4 kcal/mol, Ea = 64.5 ± 2.0 kcal/mol

* * *

C[C@H]1OC[C@@H]2C(=O)[C@H]12
→ CC1C=CCO1.[C-]#[O+]: energy change -17.3 ± 0.3 kcal/mol, Ea = 37.4 ± 0.3 kcal/mol
→ C=C[C@H]1C(=O)[C@H]1CO: energy change 13.7 ± 0.3 kcal/mol, Ea = 69.5 ± 0.3 kcal/mol

* * *

C[C@H](C#CN)[C@@](F)(Br)CN
→ Br.CC(C#CN)/C(F)=C/N: energy change 17.6 ± 0.7 kcal/mol, Ea = 50.7 ± 0.7 kcal/mol
→ Br.CC(C#CN)/C(F)=C\N: energy change 20.4 ± 0.7 kcal/mol, Ea = 50.9 ± 0.7 kcal/mol
→ C/C(C#CN)=C(\Br)CN.F: energy change 10.0 ± 0.7 kcal/mol, Ea = 63.8 ± 0.7 kcal/mol
→ C[C@H](C=C=N)[C@@](F)(Br)CN: energy change -12.3 ± 0.7 kcal/mol, Ea = 77.4 ± 0.7 kcal/mol

* * *

N#CCCOC(=N)CC(=O)O
→ C=CC#N.NC(=O)CC(=O)O: energy change 2.4 ± 0.8 kcal/mol, Ea = 41.7 ± 0.8 kcal/mol
→ N#CCCOC(=N)C=C=O.O: energy change 35.6 ± 0.8 kcal/mol, Ea = 76.9 ± 0.8 kcal/mol
→ CC(=N)OCCC#N.O=C=O: energy change -7.6 ± 0.8 kcal/mol, Ea = 77.1 ± 0.8 kcal/mol
→ N=C=CCOC(=N)CC(=O)O: energy change 26.9 ± 0.8 kcal/mol, Ea = 93.2 ± 0.8 kcal/mol
→ CC(=O)O.N#CCCOC#N: energy change 28.0 ± 0.8 kcal/mol, Ea = 106.0 ± 0.8 kcal/mol

* * *

C=C(CF)C(=O)C1C=CNC1
→ C=C(CF)/C([O-])=C1/CC=[NH+]C1: energy change 38.6 ± 0.8 kcal/mol, Ea = 63.8 ± 0.8 kcal/mol
→ C1=CCN=C1.C=C(C=O)CF: energy change 17.4 ± 0.8 kcal/mol, Ea = 67.4 ± 0.8 kcal/mol
→ C=C(CF)/C([O-])=C1\CC=[NH+]C1: energy change 38.8 ± 0.8 kcal/mol, Ea = 68.0 ± 0.8 kcal/mol
→ C[C@]1(CF)C(=O)[C@H]2C=CN1C2: energy change 4.7 ± 0.8 kcal/mol, Ea = 78.0 ± 0.8 kcal/mol